Isomers, calculated energies in kcal/mol (gas phase, no zero-point energy; best shapes found; from a machine-learned potential, ±0.9 kcal/mol)

isomer,energy
FC1=NOCB1SC#CC1CO1,0.0
O=C1C#CS[BH-]2C[O+](C1)N=C2F,7.0
FC1=NOC[BH-]1[S+]=C=C=C1CO1,34.2